Calculated barriers (gas phase, electronic energies; from a machine-learned potential, ±0.5 kcal/mol)

Reactant: CC#CC1CC/C(=C/C)CO1
Product: CC=C=CCC/C(C=O)=C/C
Barrier: 49.5 kcal/mol

Reactant: CC#CC1CC/C(=C/C)CO1
Product: C=C=C=CCC/C(=C/C)CO
Barrier: 74.0 kcal/mol